Calculated reactions, lowest barriers found (gas phase, no zero-point energy; relative to the pair in contact; products in contact; closed-shell steps only; from a machine-learned potential)

reaction, barrier, reaction energy (kcal/mol)
C=C(C)/C=C/C(=O)OC.[Br-] >> C=C(C)/C=C/Br.CO[C-]=O  84.6 ± 0.8  72.3 ± 0.9
COC(=O)/C=C\Br.[F-] >> COC(=O)/C=C\F.[Br-]  11.2 ± 0.6  -31.1 ± 0.6
COC(=O)/C=C/[N+](=O)[O-].[CH2-]C#N >> COC(=O)/C=C/N([O-])OCC#N  5.1 ± 2.2  -22.1 ± 0.8
COC(=O)/C=C\F.O=[N+]=O >> CO[N+](=O)[O-].[O+]#C/C=C\F  4.3 ± 0.7  -5.6 ± 0.7
COC(=O)/C=C\F.O=[N+]=O >> C/[O+]=C1\O[C@@H](F)[C@H]1[N+](=O)[O-]  5.5 ± 0.7  -23.8 ± 0.7
COC(=O)/C=C\F.O=[N+]=O >> COC1=CC(F)O[N+](=O)O1  21.6 ± 0.7  13.8 ± 0.7
CC/C=C/C(=O)OC.[Br-] >> CBr.CC/C=C/C(=O)[O-]  66.5 ± 0.6  14.8 ± 0.7
CC/C=C/C(=O)OC.[Br-] >> CC/C=C\Br.CO[C-]=O  91.5 ± 0.6  71.1 ± 0.8
COC(=O)/C=C/P(C)C.[CH2-]C#N >> COC([O-])(/C=C/P(C)C)CC#N  1.2 ± 0.8  -12.4 ± 0.8
COC(=O)/C=C/P(C)C.[CH2-]C#N >> C=P(C)=C/C=C(/[O-])OC.CC#N  12.7 ± 0.8  4.7 ± 0.8
COC(=O)/C=C/P(C)C.[CH2-]C#N >> CC#N.COC([O-])=C=CP(C)C  14.0 ± 0.8  1.3 ± 0.8
COC(=O)/C=C/P(C)C.[CH2-]C#N >> CC#N.[CH2-]OC(=O)/C=C/P(C)C  20.7 ± 0.8  17.3 ± 0.8
COC(=O)/C=C/P(C)C.[CH2-]C#N >> C#C[N-]C(O)(/C=C/P(C)C)OC  49.5 ± 0.8  28.4 ± 0.8